[R]c1ccco1 with methylborane (addition): computed barriers for 5 substituents R (electronic energies, gas phase; relative to separate molecules; lowest routes found; ±0.6 kcal/mol)

R = ethyl: BC.CCc1ccco1 → CBC1C=C(CC)OC1

barrier, reaction energy (kcal/mol)
R = hydroxy, 6.9, -18.0
R = fluoromethyl, 8.5, -14.8
R = methoxy, 6.0, -17.1
R = bromo, 7.5, -17.6
R = ethyl, 6.6, -17.2